Isomers by computed energy, eV (electronic energies, gas phase; best shapes found)

isomer,energy
CS/N=C/C(C)=O,0.00
C=C(O)/C=N/SC,0.52 ± 0.02
CSN=C=C(C)O,1.17 ± 0.02

isomer,energy
C[C@@H]1C[C@]2(S)C[C@H]1NC2=O,0.00
CC1=CCC(S)(C(N)=O)C1,0.19 ± 0.03
C[C@@]12CC[C@@](S)(C1)C(=N)O2,0.44 ± 0.03
CC(C)=CCC(=S)C(N)=O,0.79 ± 0.03
C/C=C(/C)CC(=S)C(N)=O,0.84 ± 0.03
C[C@@]12C=C[C@@](S)(C1)[C@]2(N)O,2.13 ± 0.03

isomer,energy
COC1=N[C@@H](C)N[C@@]1(C)O,0.00
CO/C(=N/C(C)=N)C(C)O,0.23 ± 0.03
CO/C(=N/C(C)N)C(C)=O,0.48 ± 0.03

isomer,energy
CC[C@@](C)(C=O)[C@@H](C)[SiH2]ON,0.00
CC[C@@]1(C)[C@@H](O)NO[C@@]1(C)[SiH3],1.33 ± 0.03
CC[C@@](C)(C=O)[C@](C)([SiH3])ON,1.65 ± 0.03

isomer,energy
CCCNC(C)=P,0.00
CCC/N=C(/C)P,0.17 ± 0.02
C=C(P)NCCC,0.32 ± 0.02
CCCNC1CP1,0.45 ± 0.02
C=C([PH-])[NH2+]CCC,1.92 ± 0.02

isomer,energy
CC(=O)C(=N)C(C)(C)C,0.00
CC1(C)CC(C)(O)C1=N,0.60 ± 0.03
CC1(C)C[C@@]2(C)O[C@@]12N,1.17 ± 0.03

isomer,energy
NC/C(Br)=N\C=O,0.00
N=C/C(Br)=N\CO,0.64 ± 0.02
BrCC1=NCON1,1.34 ± 0.02
BrC1=NCONC1,1.56 ± 0.02
C=NC(Br)CN=O,2.56 ± 0.02

isomer,energy
C/N=C1\CC(S)=C(Cl)C1N,0.00
CN1C=C(N)C(Cl)=C(S)C1,0.21 ± 0.03
C=C(S)/C(Cl)=C(N)\C=N\C,0.42 ± 0.03
CN=C=C(N)/C(Cl)=C(\C)S,1.19 ± 0.03

isomer,energy
C/N=C1N=C\1CN,0.00
C/N=C1\N\C1=C/N,0.16 ± 0.02
C/N=C1/N/C1=C\N,0.17 ± 0.02
C=N[C]C1(N)CN1,0.75 ± 0.02
C=NC1=C(CN)N1,1.21 ± 0.02

isomer,energy
O=CC#CC=C1CC1,0.00
O=CC=C=CC1=CC1,0.41 ± 0.01
OC=C=C=C=C1CC1,1.01 ± 0.01
C1=C=CC2(CC2)OC=1,1.81 ± 0.01